Calculated reaction energies (electronic energies, gas phase; products apart; closed-shell steps only; ±0.03 eV)

reaction, reaction energy (eV)
C=C(CN)C(C)OC(C)C >> C/C=C(\C)CN.CC(C)=O  0.02
C=C(CN)C(C)OC(C)C >> C/C=C(/CN)COC(C)C  0.10
C=C(CN)C(C)OC(C)C >> C=CC(=C)CN.CC(C)O  0.66
C=C(CN)C(C)OC(C)C >> C=C(CN)C(C)=O.CCC  0.01
C=C(CN)C(C)OC(C)C >> CC(C)O[C@@H]1C[C@@]1(C)CN  0.32
C/C=C1\C[C@@H](CC)[C@H]1OC >> C=O.CCC1=CC(CC)C1  0.57
CSC(C#CC=O)CO >> C=S.O=CC=C=CCO  0.98
CSC(C#CC=O)CO >> C=O.CSC=C=CC=O  0.59
CSC(C#CC=O)CO >> CSC(=C=CCO)C=O  -0.17
CSC(C#CC=O)CO >> CSC(=C=C=CO)CO  0.48
CSC(C#CC=O)CO >> CS.O=C=C=C=CCO  1.13
CSC(C#CC=O)CO >> C[S+]1[C-]2C(C=O)OCC21  1.24
C=C=C(C)[C@@H](N)[C@H](Cl)OC >> C#C[C-](C)[C@@H]([NH3+])[C@H](Cl)OC  2.38
C=C=C(C)[C@@H](N)[C@H](Cl)OC >> CC#CC.CO/C(Cl)=C/N  0.95
C[C@@H]1O[C@H]1CSC=O >> C[C@@H]1O[C@H]1CS.[C-]#[O+]  0.29
C[C@@H]1O[C@H]1CSC=O >> CC(O)/C=C/SC=O  -0.38
C[C@@H]1O[C@H]1CSC=O >> CC(=O)CCSC=O  -1.10
C[C@@H]1O[C@H]1CSC=O >> C=CC(O)CSC=O  -0.30
C[C@@H]1O[C@H]1CSC=O >> CC(C=O)CSC=O  -0.76
C/C=C/[C@@H](C)[C@@H](F)NS >> CC[C@H]1SN[C@H](F)[C@@H]1C  -0.58
C/C=C/[C@@H](C)[C@@H](F)NS >> C[C@@H]1C[C@@H](C)[C@@H](F)NS1  -0.72
C/C=C/[C@@H](C)[C@@H](F)NS >> C[C@@H]1C[C@@H](C)N(S)[C@@H]1F  -0.59